Lowest calculated barriers found (gas phase, electronic energies; reactants and products apart; closed-shell steps only; machine-learned potential)

reactant: CSC1(NN)CC=NC1
product: CS.N/N=C1/CC=NC1
reaction energy: +44 ± 3 kJ/mol
barrier: 189 ± 3 kJ/mol

reactant: CSC1(NN)CC=NC1
product: CS[C@]12CN[C@H](C1)NN2
reaction energy: -12 ± 3 kJ/mol
barrier: 240 ± 3 kJ/mol

reactant: CSC1(NN)CC=NC1
product: C=CNC/C(=N/N)SC
reaction energy: +24 ± 3 kJ/mol
barrier: 244 ± 3 kJ/mol

reactant: CSC1(NN)CC=NC1
product: CS.NNC1=CN=CC1
reaction energy: +74 ± 3 kJ/mol
barrier: 306 ± 9 kJ/mol

reactant: C1=C[C@@H]2C[C@H]1C2.C=C1COCN1
product: C[C@]1([C@@]23C=C[C@@H](C2)C3)COCN1
reaction energy: -117 ± 4 kJ/mol
barrier: 327 ± 4 kJ/mol

reactant: CC(C)(C)/N=C(/O)C[SiH3]
product: CC(C)(C)NC(=O)C[SiH3]
reaction energy: -66 ± 3 kJ/mol
barrier: 129 ± 3 kJ/mol